Computed reactant, transition state and product (electronic energies, gas phase; ±0.6 kcal/mol)

BN(C)C1=NCN(O)C1 → BN(C)C1=NCN=C1.O (loss of water)

Start (Å)
B 0.775 1.405 1.852
N 0.541 1.247 0.480
C 0.698 2.344 -0.475
C 0.160 0.037 -0.088
N 0.002 -0.112 -1.344
C -0.339 -1.515 -1.555
N -0.721 -2.110 -0.261
O -2.135 -1.824 -0.109
C -0.050 -1.235 0.705
H 0.649 0.474 2.578
H 1.100 2.477 2.247
H 0.984 3.235 0.075
H -0.235 2.514 -1.007
H 1.460 2.095 -1.211
H 0.539 -2.041 -1.933
H -1.160 -1.628 -2.256
H -2.495 -2.698 0.051
H 0.915 -1.669 0.978
H -0.657 -1.129 1.597

Saddle point (Å), 54.4 kcal/mol above the start
B 0.943 1.325 1.822
N 0.680 1.210 0.452
C 0.837 2.333 -0.475
C 0.237 0.033 -0.138
N -0.053 -0.045 -1.386
C -0.419 -1.423 -1.619
N -0.460 -2.153 -0.345
O -2.243 -1.843 0.174
C -0.020 -1.225 0.599
H 0.787 0.385 2.529
H 1.317 2.375 2.237
H 1.196 3.187 0.087
H -0.115 2.564 -0.946
H 1.544 2.075 -1.259
H 0.371 -1.918 -2.195
H -1.358 -1.524 -2.155
H -2.470 -2.675 0.608
H 0.570 -1.591 1.426
H -1.313 -1.225 0.902

Product (Å), -35.8 kcal/mol from the start
B 1.536 1.501 1.829
N 1.080 1.438 0.506
C 1.397 2.471 -0.482
C 0.291 0.406 0.015
N -0.137 0.358 -1.195
C -0.904 -0.865 -1.275
N -0.873 -1.535 0.021
O -2.879 -3.605 -0.399
C -0.169 -0.778 0.776
H 1.251 0.636 2.590
H 2.203 2.429 2.148
H 1.996 3.232 0.003
H 0.480 2.905 -0.875
H 1.943 2.036 -1.316
H -0.491 -1.530 -2.035
H -1.940 -0.655 -1.542
H -2.640 -4.506 -0.181
H 0.033 -1.009 1.810
H -2.146 -3.064 -0.078

Changing bonds at start, saddle and product (Å; atoms numbered as listed): N7-O8 1.45, 1.88, 2.91; C9-H19 1.08, 1.33, 3.14; O8-H19 2.36, 1.33, 0.97